Calculated barriers for different R in [R]C1CNC1=O (ring opening) (electronic energies, gas phase; closed-shell steps only; lowest routes found; ±0.6 kcal/mol)

R = methylthio: CSC1CNC1=O → C=[NH+]/C([O-])=C/SC

| R | barrier relative to R = H (kcal/mol) | reaction energy (kcal/mol) |
|---|---|---|
| 2-thienyl | -11.5 | +27.1 |
| methylthio | -10.8 | +32.3 |
| 4-methoxyphenyl | -10.5 | +38.1 |
| 4-methylphenyl | -9.9 | +37.9 |
| vinyl | -9.9 | +28.0 |
| 4-(trifluoromethyl)phenyl | -9.5 | +27.1 |
| phenyl | -9.5 | +37.6 |
| isopropenyl | -8.7 | +29.7 |
| formyl | -6.9 | +13.3 |
| trifluoromethoxy | -5.4 | +36.1 |
| carboxy | -4.8 | +16.5 |
| fluoro | -4.8 | +37.0 |
| bromo | -4.4 | +34.8 |
| cyclopropyl | -4.3 | +34.8 |
| acetyl | -4.1 | +16.3 |
| oxiranyl | -3.3 | +33.4 |
| methylsulfonyl | -2.9 | +23.9 |
| ethyl | -2.1 | +35.7 |
| nitro | -1.8 | +19.4 |
| tert-butyl | -1.8 | +36.5 |
| cyclobutyl | -1.7 | +35.4 |
| fluoromethyl | -1.0 | +34.6 |
| difluoromethyl | -0.6 | +33.6 |
| H | 0.0 | +36.0 |
| aminomethyl | +1.7 | +45.9 |
(R = H: 54.9 kcal/mol)